Reactions found by calculation (gas phase, no zero-point energy; relative to separate molecules; machine-learned potential, ±0.04 eV)

NC(=O)C[CH:1]=[CH2:2].Nc1c[cH:3]cc[cH:4]1 → NC(=O)C[C@H:1]1[CH2:2][C@H:4]2C=C[C@@H:3]1C=C2N ([4+2] cycloaddition): formed C1-C3, C2-C4; barrier 1.51 eV   ΔE = 0.03 eV

C=CC[C:1](N)=[O:2].c1cc[cH:4]c([NH2:3])c1 → C=CC[C@:1](N)([OH:2])[C@H:4]1C=CC=CC1=[NH:3] (addition): broken N3-H5; formed C1-C4, O2-H5; barrier 1.83 eV   ΔE = 1.24 eV

NC(=O)C[CH:1]=[CH2:2].c1cc[cH:4]c([NH2:3])c1 → NC(=O)C[C@@H:1]([CH3:2])[C@@H:4]1C=CC=CC1=[NH:3] (addition): broken N3-H5; formed C1-C4, C2-H5; barrier 1.88 eV   ΔE = 0.09 eV

C=CCC(=[O:1])[NH2:2].N[c:3]1cccc[cH:4]1 → C=CCC([O:1][C@H:4]1C=CC=C[C@@H:3]1N)=[NH:2] (addition): broken N2-H5; formed O1-C4, H5-C3; barrier 3.13 eV   ΔE = 1.58 eV